Partners for CN(C)/C=C/S(C)=O: lowest calculated barriers found (gas phase, electronic energies; reactants and products apart; ±0.03 eV)

| partner | products | barrier (eV) | reaction energy (eV) |
|---|---|---|---|
| ozone | CN(C)C1OOOC1S(C)=O | -0.06 | -2.25 |
| hydrogen bromide | CN(C)C(Br)CS(C)=O | -0.01 | -0.91 |
| hydroxylamine | CN(C)C([CH-][S+](C)O)ON | 0.87 | 0.55 |
| water | CN(C)C(O)[CH-][S+](C)O | 1.23 | 0.71 |
| phosphaethene | CN(C)C1[CH-][S+](C)OCP1 | 1.29 | 0.28 |
| phosphine | CN(C)C(P)[CH-][S+](C)O | 1.29 | 0.52 |
| ethanol | CCOC(CS(C)=O)N(C)C | 1.80 | -0.64 |
| vinyl alcohol | CN(C)C1[CH-][S+](C)OC(O)C1 | 1.89 | 0.23 |
| acetic acid | [CH2-][S+](/C=C/N(C)C)OC(C)(O)O | 1.91 | 1.37 |
| methylamine | C=N.CN(C)C[CH-][S+](C)O | 1.94 | 1.29 |